[R]COC(C)=O with bromide (substitution at carbon): computed barriers for 7 substituents R (gas phase, no zero-point energy; relative to the pair in contact; closed-shell steps only; lowest routes found)

R = allyl: C=CCCOC(C)=O.[Br-] → C=CCCBr.CC(=O)[O-]

barrier, kJ/mol
C=CCCOC(C)=O.[Br-] → C=CCCBr.CC(=O)[O-]: 123 ± 3
CC(=O)OCC1CC1.[Br-] → BrCC1CC1.CC(=O)[O-]: 143 ± 3
CC(=O)OCc1ccc(C(F)(F)F)cc1.[Br-] → CC(=O)[O-].FC(F)(F)c1ccc(CBr)cc1: 250 ± 5
CC(=O)COC(C)=O.[Br-] → CC(=O)CBr.CC(=O)[O-]: 251 ± 3
C#CCCOC(C)=O.[Br-] → C#CCCBr.CC(=O)[O-]: 263 ± 3
COC(C)=O.[Br-] → CBr.CC(=O)[O-]: 275 ± 2
CC(=O)OCS(C)(=O)=O.[Br-] → CC(=O)[O-].CS(=O)(=O)CBr: 281 ± 3